Easiest computed reactions found for COC(=O)OCC(N)=O, by partner (gas phase, no zero-point energy; relative to separate molecules; ±0.8 kcal/mol)

| partner | products | barrier (kcal/mol) | reaction energy (kcal/mol) |
|---|---|---|---|
| nitrone | COC(=O)OCC(=N)OCN(C)O | 9 | 0 |
| hydrogen chloride | COC(O)(Cl)OCC(N)=O | 19 | +12 |
| phenol | COC(=O)OC[C@](N)(O)[C@H]1C=CC=CC1=O | 31 | +17 |
| silane | COC(=O)OCC(N)O[SiH3] | 38 | -23 |
| hydroxylamine | COC(=O)OCC(N)(O)NO | 39 | -2 |
| methanethiol | COC(O)(OCC(N)=O)SC | 42 | +8 |